Easiest reactions found, calculated (gas phase, no zero-point energy; reactants and products apart; from a machine-learned potential)

**CC(C)(Br)C1(N)CC1**

| product | barrier (kcal/mol) | reaction energy (kcal/mol) | kind |
|---|---|---|---|
| Br.C=C(C)C1(N)CC1 | 48.5 ± 0.6 | 23.1 ± 0.6 | loss of hydrogen bromide |
| C=CC(N)C(C)(C)Br | 66.4 ± 0.7 | -4.6 ± 0.6 |  |
| CC(C)(Br)C1([NH3+])[CH-]C1 | 71.7 ± 0.6 | 68.3 ± 0.6 | [1,3] hydrogen shift |
| C=C(C)Br.[NH3+][C-]1CC1 | 94.2 ± 0.6 | 93.2 ± 0.6 |  |
| CC(C)Br.N=C1CC1 | 112.1 ± 0.6 | 34.0 ± 0.6 |  |

* * *

**C=CCCC(=O)OC(C)=O**

| product | barrier (kcal/mol) | reaction energy (kcal/mol) | kind |
|---|---|---|---|
| C=C=O.C=CCCC(=O)O | 38.8 ± 0.4 | 25.3 ± 0.4 | loss of ketene |
| C=CCC=C=O.CC(=O)O | 39.7 ± 0.4 | 26.5 ± 0.4 | loss of acetic acid |
| CC(=O)OC1(O)CC=CC1 | 71.4 ± 0.4 | -6.2 ± 0.4 |  |
| CC(=O)OC1=CCC(C)O1 | 71.4 ± 0.4 | 6.6 ± 0.4 |  |
| C=CCCC(=O)OC(=C)O | 74.8 ± 0.4 | 19.9 ± 0.4 | [1,3] hydrogen shift |
| C=CC/C=C(/O)OC(C)=O | 76.3 ± 0.4 | 16.4 ± 0.4 | [1,3] hydrogen shift |
| C=CC(CC(=O)O)C(C)=O | 78.0 ± 0.4 | -1.3 ± 0.4 |  |
| CC(=O)OC1CC=CCO1 | 84.2 ± 0.4 | 4.7 ± 0.4 |  |

* * *

**C=CNC(=C)Br.NOC/C=N/O**

| product | barrier (kcal/mol) | reaction energy (kcal/mol) | kind |
|---|---|---|---|
| C=C(Br)/N=C/CC(CON)NO | 23.8 ± 0.8 | -17.1 ± 0.8 | addition |
| C=C(Br)N[C@@H](C)[C@H](CON)N=O | 30.5 ± 0.8 | -7.8 ± 0.8 | addition |
| C=CN[C@@H](Br)C[C@@H](CON)N=O | 35.0 ± 2.2 | -12.9 ± 0.8 | addition |
| C=CNC(C)(Br)O/N=C/CON | 38.3 ± 0.9 | -23.6 ± 0.8 | addition |
| C=C(Br)/N=C/CN(O)CCON | 40.1 ± 0.8 | -12.3 ± 0.8 | addition |
| C=C(Br)NCCN(O)/C=C/ON | 49.3 ± 0.8 | -6.3 ± 0.8 | addition |

* * *

**C=C[CH+]CC(=O)O**

| product | barrier (kcal/mol) | reaction energy (kcal/mol) | kind |
|---|---|---|---|
| C=CC(O)CC#[O+] | 12.4 ± 0.3 | 2.1 ± 0.3 | [1,3] shift of a group |
| C=CCC1OC1=[OH+] | 29.0 ± 0.3 | 27.5 ± 0.3 |  |
| [CH2+][C@@H]1C[C@H]1C(=O)O | 33.8 ± 0.3 | 8.0 ± 0.3 |  |

* * *

**CC(C)NCl.CN(S)C(N)=S**

| product | barrier (kcal/mol) | reaction energy (kcal/mol) | kind |
|---|---|---|---|
| CC(C)NS/C(N)=[N+](\C)[S-].Cl | 23.4 ± 0.8 | -12.6 ± 0.8 |  |
| CC(C)N(Cl)C(N)(S)N(C)S | 38.3 ± 0.8 | 10.1 ± 0.8 | addition |

* * *

**BCC(C)OCCCC**

| product | barrier (kcal/mol) | reaction energy (kcal/mol) | kind |
|---|---|---|---|
| BC.C=COCCCC | 41.4 ± 0.6 | 20.4 ± 0.6 |  |
| B/C=C/C.CCCCO | 46.8 ± 0.6 | 13.2 ± 0.6 |  |
| B/C=C\C.CCCCO | 48.4 ± 0.6 | 13.7 ± 0.6 |  |
| BCC=C.CCCCO | 70.3 ± 0.6 | 17.6 ± 0.6 |  |